Calculated barriers (gas phase, no zero-point energy; from a machine-learned potential, ±0.8 kcal/mol)

# CCO/C(C#CCl)=C/N(C)O
→ CCOC(=C=CCl)/C=[N+](/C)[O-]: barrier 24.5 kcal/mol  ([1,6] hydrogen shift)
→ CCOC(=C=C(O)Cl)/C=N/C: barrier 41.4 kcal/mol  ([1,5] shift of a group)